Computed barriers and reaction energies (gas phase, electronic energies; products apart; ±0.8 kcal/mol)

CS[C:1]#C[O:2][C:3](C)(CN=O)[OH:4] → CS[CH:1]=C=[O:2].C[C:3](CN=O)=[O:4] (fragmentation): broken O2–C3, O4–H5; formed C1–H5; barrier 18.6 kcal/mol; reaction energy -17.9 kcal/mol

CS[C:1]#C[O:2][C:3](C)([OH:4])[CH2:5]N=[O:6] → CS[CH:1]=C=[O:2].C[C:3](=[O:4])/[CH:5]=N\[OH:6] (fragmentation): broken O2–C3, O4–H7, C5–H8; formed C1–H8, O6–H7; barrier 21.6 kcal/mol; reaction energy -34.7 kcal/mol

CS[C:1]#C[O:2][C:3](C)(O)[CH2:4]N=O → C/[C:3](O)=[CH:4]\N=O.CS[CH:1]=C=[O:2] (fragmentation): broken O2–C3, C4–H5; formed C1–H5; barrier 26.6 kcal/mol; reaction energy -18.6 kcal/mol

CS[C:1]#C[O:2][C:3](O)(CN=O)[CH3:4] → CS[CH:1]=C=[O:2].O=NC[C:3](O)=[CH2:4] (fragmentation): broken O2–C3, C4–H5; formed C1–H5; barrier 31.0 kcal/mol; reaction energy -8.2 kcal/mol

CSC#CO[C:1](C)([OH:2])[CH2:3]N=[O:4] → CSC#CO[C:1](C)=[O:2].N(=[CH2:3])[OH:4] (fragmentation): broken C1–C3, O2–H5; formed O4–H5; barrier 34.0 kcal/mol; reaction energy -8.5 kcal/mol